Calculated reaction energies (gas phase, electronic energies; reactants and products apart; closed-shell steps only)

Reactions of C/C=C(\O)P.O=NC1=NC1

| product | reaction energy (eV) |
|---|---|
| CC(ONC1=NC1)C(O)=P | -1.54 ± 0.09 |
| CC(ONC1=NC1)C(=O)P | -1.74 ± 0.09 |
| C[C@@H](C(=O)P)N1C[C@H]1N=O | -1.89 ± 0.09 |

* * *

Reactions of CS/N=C(\C)N.N=NC1CNC1

| product | reaction energy (eV) |
|---|---|
| CSN(C(C)=N)N(N)C1CNC1 | 0.31 ± 0.04 |

* * *

Reactions of CC1(S)SC1=S.S=NC1CN1

| product | reaction energy (eV) |
|---|---|
| CC(S)(S)C(=S)N1CC1N=S | -0.89 ± 0.09 |
| C[C@@]1(S)S[C@@H]1SS/N=C1/CN1 | -1.51 ± 0.09 |

* * *

Reactions of C/C=C(\CPOC)SC

| product | reaction energy (eV) |
|---|---|
| C/C=C(\C=P)SC.CO | 1.33 ± 0.03 |
| C=CC(=C)SC.COP | 1.15 ± 0.03 |
| CC#CCPOC.CS | 1.50 ± 0.03 |
| C/C=C(\C)SCPOC | 0.08 ± 0.03 |

* * *

Reactions of CC/C=C(/OC)C1C=C1

| product | reaction energy (eV) |
|---|---|
| C/C=C\[C@]1(OC)[C@@H]2C[C@@H]21 | -0.18 ± 0.02 |
| CCC1C=CC=C1OC | -2.33 ± 0.02 |
| C=C/C=C(/C=C\C)OC | -1.56 ± 0.02 |
| CCC(C)C(=O)C1C=C1 | -1.06 ± 0.02 |

* * *

Reactions of C1N[C@@H]2C[C@@H]2O1.C=C(C)NC=S

| product | reaction energy (eV) |
|---|---|
| C=C(C)NC([S-])[NH+]1COC2CC21 | 0.45 ± 0.04 |
| C=C(C)[NH2+][C@H]([S-])N1CO[C@H]2C[C@H]21 | 0.90 ± 0.04 |
| CC(C)(NC=S)N1CO[C@H]2C[C@H]21 | -0.78 ± 0.04 |
| C1N[C@@H]2C[C@@H]2O1.C=C(C)/N=C/S | 0.48 ± 0.04 |

* * *

Reactions of C/N=C(/CS(C)(=O)=O)OC(C)=O

| product | reaction energy (eV) |
|---|---|
| CC(=O)O.CN=C=CS(C)(=O)=O | 1.09 ± 0.04 |

* * *

Reactions of BC(C)O.CN1[C@H](O)[C@@H]1O

| product | reaction energy (eV) |
|---|---|
| C[C@@H](O)[BH2-][C@H](O)/[N+](C)=C\O | -1.55 ± 0.03 |

* * *

Reactions of C=C/C=C(/N)CCl

| product | reaction energy (eV) |
|---|---|
| C/C=C\C(N)=C\Cl | 0.01 ± 0.02 |
| NC1(CCl)C=CC1 | 0.57 ± 0.02 |
| C=C(N)/C=C\CCl | 0.08 ± 0.02 |
| Cl.N=C1C=CCC1 | -0.11 ± 0.02 |
| C=CC(Cl)C(=C)N | 0.16 ± 0.02 |
| C=C=CC(=C)N.Cl | 1.26 ± 0.02 |

* * *

Reactions of CC(=S)CC=O.S=C1C=NC2=CC2=N1

| product | reaction energy (eV) |
|---|---|
| C/C(=C\C=O)SC1N=C2C=C2N=C1S | -0.58 ± 0.04 |
| C=C(CC=O)SC1N=C2C=C2N=C1S | -0.45 ± 0.04 |
| C=C(CC=O)SC1C2=C1NC(=S)C=N2 | -1.29 ± 0.04 |
| CC(=S)C[C@@H]1O[C@H]2N=C3C(=NC2=S)[C@@H]31 | 1.58 ± 0.10 |

* * *

Reactions of C=C(C)C(=N)BCC

| product | reaction energy (eV) |
|---|---|
| CCB1C(=N)C1(C)C | 1.04 ± 0.02 |
| CCB1CC(C)C1=N | 0.01 ± 0.02 |

* * *

Reactions of CCONCF.ClP1S[C@@H]2O[C@@H]21

| product | reaction energy (eV) |
|---|---|
| CCONCP1(F)(Cl)SC2OC21 | -0.95 ± 0.04 |